Addition, calculated barrier and reaction energy (gas phase, no zero-point energy; relative to separate molecules; machine-learned potential, ±0.8 kcal/mol)

barrier, reaction energy in kcal/mol
C=C1C2C(=O)N12.C=C1COCN1 → C[C@]1(CC2=NCOC2)[C@@H]2C(=O)N21: 24.7, -46.1
C=CNC1=NC1.N#CC(=O)C=O → N=C(C/C=N\C1=NC1)C(=O)C=O: 34.1, -12.4
C=C(Cl)N(C)S.CNC#CCF → CNC(=C=CF)C(C)(Cl)N(C)S: 36.1, -33.9
C=CCC1NS1.CP/C=C1/CO1 → CP[C@H](C1=CO1)[C@@H](C)C[C@H]1NS1: 54.0, 13.5